Calculated reactions, lowest barriers found (gas phase, no zero-point energy; products apart)

{
 "reactant": "CCCOC1=C2SCC2S1",
 "reactions_kcal_mol": [
  {
   "product": "CCCOC(=S)C1=CCS1",
   "reaction_energy": -31.7,
   "barrier": 16.9,
   "error": 0.7,
   "type": "ring opening"
  }
 ]
}

* * *

{
 "reactant": "C=C1OC1(O)C(=O)Cl",
 "reactions_kcal_mol": [
  {
   "product": "O=C(Cl)C1(O)CC1=O",
   "reaction_energy": -3.2,
   "barrier": 18.5,
   "error": 2.1,
   "type": "[1,3] shift of a group"
  }
 ]
}

* * *

{
 "reactant": "O=CCC1=C=CCCO1",
 "reactions_kcal_mol": [
  {
   "product": "C=CC#CCC=O.C=O",
   "reaction_energy": 7.2,
   "barrier": 36.4,
   "error": 0.4,
   "type": "retro-[4+2] cycloaddition"
  },
  {
   "product": "C#CC(=O)CC=O.C=C",
   "reaction_energy": 6.4,
   "barrier": 38.0,
   "error": 0.4,
   "type": "retro-[4+2] cycloaddition"
  },
  {
   "product": "O=C/C=C1\\C=CCCO1",
   "reaction_energy": -46.9,
   "barrier": 40.6,
   "error": 0.4,
   "type": "[1,3] hydrogen shift"
  },
  {
   "product": "O=C[C@H]1C2=CCCO[C@@H]21",
   "reaction_energy": -3.4,
   "barrier": 56.0,
   "error": 2.0
  }
 ]
}

* * *

{
 "reactant": "C=C(CCO)C(S)OC",
 "reactions_kcal_mol": [
  {
   "product": "C=C(C=S)CCO.CO",
   "reaction_energy": 10.7,
   "barrier": 36.6,
   "error": 0.6,
   "type": "loss of methanol"
  },
  {
   "product": "C/C(=C/S)CCO.C=O",
   "reaction_energy": 8.1,
   "barrier": 49.7,
   "error": 0.6,
   "type": "loss of formaldehyde"
  },
  {
   "product": "CO[C@H](S)[C@]1(C)CCO1",
   "reaction_energy": 2.5,
   "barrier": 63.7,
   "error": 0.6
  },
  {
   "product": "C=CC(=C)C(S)OC.O",
   "reaction_energy": 8.4,
   "barrier": 67.5,
   "error": 0.6,
   "type": "loss of water"
  },
  {
   "product": "CO[C@H](S)[C@H]1CCOC1",
   "reaction_energy": -9.8,
   "barrier": 75.6,
   "error": 0.7
  },
  {
   "product": "CO[C@H](S)[C@@H]1CCOC1",
   "reaction_energy": -10.0,
   "barrier": 78.0,
   "error": 0.6
  },
  {
   "product": "C=C(C)C(S)OC.C=O",
   "reaction_energy": 17.2,
   "barrier": 91.8,
   "error": 0.6,
   "type": "loss of formaldehyde"
  },
  {
   "product": "C[C@]1(CCO)CO[C@H]1S",
   "reaction_energy": -3.0,
   "barrier": 95.2,
   "error": 0.6
  }
 ]
}